Computed activation energies (gas phase, electronic energies; relative to separate molecules; machine-learned potential, ±4 kJ/mol)

reactant: Fc1ccc(CN=[C:1]=[S:2])cc1.[FH:3]
product: Fc1ccc(C/N=[C:1](/[SH:2])[F:3])cc1
bonds: broken F3–H4; formed C1–F3, S2–H4
barrier: 160 kJ/mol

reactant: Fc1ccc(CN=[C:1]=[S:2])cc1.[FH:3]
product: Fc1ccc(C[N+]#[C-:1])cc1.[SH:2][F:3]
bonds: broken C1–S2, F3–H4; formed S2–F3, S2–H4
barrier: 246 kJ/mol

reactant: Fc1cc[c:1](CN=C=S)[cH:2]c1.[FH:3]
product: FC1=C[CH2:2][C:1](CN=C=S)([F:3])C=C1
bonds: broken F3–H4; formed C1–F3, C2–H4
barrier: 261 kJ/mol

reactant: Fc1ccc(CN=C=S)[cH:1][cH:2]1.[FH:3]
product: FC1=CC=C(CN=C=S)[CH2:1][CH:2]1[F:3]
bonds: broken F3–H4; formed C1–H4, C2–F3
barrier: 273 kJ/mol

reactant: F[c:2]1cc[c:1](CN=C=S)cc1.[FH:3]
product: F[C:2]1([F:3])C=C[CH:1](CN=C=S)C=C1
bonds: broken F3–H4; formed C1–H4, C2–F3
barrier: 284 kJ/mol

reactant: F[c:1]1ccc(CN=C=S)c[cH:2]1.[FH:3]
product: F[C@H:1]1C=CC(CN=C=S)=C[C@@H:2]1[F:3]
bonds: broken F3–H4; formed C1–H4, C2–F3
barrier: 301 kJ/mol

reactant: S=[C:2]=[N:1]Cc1ccco1.[FH:3]
product: S=[C:2]([NH:1]Cc1ccco1)[F:3]
bonds: broken F3–H4; formed N1–H4, C2–F3
barrier: 158 kJ/mol

reactant: [FH:3].c1coc(CN=[C:1]=[S:2])c1
product: c1coc(C/N=[C:1](/[SH:2])[F:3])c1
bonds: broken F3–H4; formed C1–F3, S2–H4
barrier: 173 kJ/mol

reactant: S=C=NC[c:1]1occ[cH:2]1.[FH:3]
product: S=C=NC[C:1]1([F:3])OC=C[CH2:2]1
bonds: broken F3–H4; formed C1–F3, C2–H4
barrier: 200 kJ/mol

reactant: S=C=NC[c:1]1occ[cH:2]1.[FH:3]
product: S=C=NC[C@H:1]1OC=C[C@@H:2]1[F:3]
bonds: broken F3–H4; formed C1–H4, C2–F3
barrier: 226 kJ/mol

reactant: [FH:3].c1coc(CN=[C:1]=[S:2])c1
product: [SH:2][F:3].c1coc(C[N+]#[C-:1])c1
bonds: broken C1–S2, F3–H4; formed S2–F3, S2–H4
barrier: 248 kJ/mol